Easiest reactions found, calculated (gas phase, no zero-point energy; reactants and products apart; closed-shell steps only; machine-learned potential)

reactant: CNOC1CN1N
product: CNOCCN=N
barrier: 182 ± 2 kJ/mol
reaction energy: -55 ± 2 kJ/mol

reactant: CNOC1CN1N
product: CNO/C(C)=N\N
barrier: 218 ± 2 kJ/mol
reaction energy: -113 ± 2 kJ/mol

reactant: CNOC1CN1N
product: C=N.NN1CC1O
barrier: 243 ± 2 kJ/mol
reaction energy: -72 ± 2 kJ/mol

---

reactant: CNC(=O)C1C=CC1
product: C=C/C=C/C(=O)NC
barrier: 136 ± 2 kJ/mol
reaction energy: -55 ± 2 kJ/mol

reactant: CNC(=O)C1C=CC1
product: C1=CCC1.CN=C=O
barrier: 262 ± 2 kJ/mol
reaction energy: 82 ± 2 kJ/mol

reactant: CNC(=O)C1C=CC1
product: CN[C@@]1(O)[C@@H]2C=C[C@@H]21
barrier: 272 ± 2 kJ/mol
reaction energy: 201 ± 2 kJ/mol

---

reactant: CCNP.NCC=S
product: CCNPSCCN
barrier: 87 ± 9 kJ/mol
reaction energy: -164 ± 2 kJ/mol

reactant: CCNP.NCC=S
product: CCNSC(P)CN
barrier: 148 ± 2 kJ/mol
reaction energy: -49 ± 2 kJ/mol

reactant: CCNP.NCC=S
product: CCN(P)SCCN
barrier: 186 ± 2 kJ/mol
reaction energy: -57 ± 2 kJ/mol

---

reactant: C=C1CCNC1(S)[SiH2]C
product: C=C1CC[NH2+]C1([S-])[SiH2]C
barrier: 118 ± 3 kJ/mol
reaction energy: 68 ± 3 kJ/mol

reactant: C=C1CCNC1(S)[SiH2]C
product: C[SiH2]SC1=C(C)CCN1
barrier: 179 ± 3 kJ/mol
reaction energy: -94 ± 3 kJ/mol

reactant: C=C1CCNC1(S)[SiH2]C
product: C=C1CCN[Si@@H](C)[C@H]1S
barrier: 248 ± 3 kJ/mol
reaction energy: -119 ± 3 kJ/mol

reactant: C=C1CCNC1(S)[SiH2]C
product: C=CCCNC(=S)[SiH2]C
barrier: 275 ± 3 kJ/mol
reaction energy: -10 ± 3 kJ/mol

reactant: C=C1CCNC1(S)[SiH2]C
product: C[SiH2]/C(S)=C(/C)CC=N
barrier: 307 ± 9 kJ/mol
reaction energy: 13 ± 3 kJ/mol

---

reactant: CC(C=O)ONSN
product: C/C=C/O.NSN=O
barrier: 179 ± 2 kJ/mol
reaction energy: 70 ± 2 kJ/mol

reactant: CC(C=O)ONSN
product: CC(C=O)ON=S.N
barrier: 190 ± 2 kJ/mol
reaction energy: 55 ± 2 kJ/mol

---

reactant: C=C1[C@@H](F)C(S)=C=C[C@@H]1C
product: C=C1[C@@H](F)C(=S)C=C[C@@H]1C
barrier: 111 ± 3 kJ/mol
reaction energy: -180 ± 3 kJ/mol

reactant: C=C1[C@@H](F)C(S)=C=C[C@@H]1C
product: C[C@H]1C=C2C(=S)[C@H](F)[C@@]21C
barrier: 183 ± 3 kJ/mol
reaction energy: 64 ± 3 kJ/mol